Computed reactions and their energies (electronic energies, gas phase; from a machine-learned potential, ±0.4 kcal/mol)

From [C-]#[N+]CC(C)(C)C
1. CC(C)(C)CC#N; ΔE -22.7 kcal/mol  ([1,2] shift of a group)
2. CC(C)(C)C1C=N1; ΔE 22.8 kcal/mol
3. [C-]#[N+]C(C)(C)CC; ΔE -1.1 kcal/mol
4. CC(C)(C)C1=NC1; ΔE 17.9 kcal/mol

From [C-]#[N+]CC=O
1. N#CCC=O; ΔE -23.2 kcal/mol  ([1,2] shift of a group)
2. O=CC1C=N1; ΔE 16.4 kcal/mol
3. [C]1N=CCO1; ΔE 30.6 kcal/mol
4. [C-]#[N+]/C=C/O; ΔE 5.5 kcal/mol  ([1,3] hydrogen shift)
5. C=COC#N; ΔE 2.1 kcal/mol  ([2,3] sigmatropic shift)
6. [c-]1[nH+]cco1; ΔE 3.5 kcal/mol